Easiest calculated reactions found for COCOCB(O)O, by partner (electronic energies, gas phase; reactants and products apart; closed-shell steps only; from a machine-learned potential, ±3 kJ/mol)

ammonia: COCO.[NH3+]CB([O-])O, barrier 176 kJ/mol, ΔE 144 kJ/mol
hydroxyborane: COBO.COCB(O)O, barrier 182 kJ/mol, ΔE -182 kJ/mol
hydrogen fluoride: COCOC.OB(O)F, barrier 187 kJ/mol, ΔE -134 kJ/mol
methanethiol: COCOC.CSB(O)O, barrier 206 kJ/mol, ΔE -50 kJ/mol
N,N-dimethylvinylamine: COCOCB(O)OCCN(C)C, barrier 294 kJ/mol, ΔE -37 kJ/mol
hydrogen peroxide: COCOC.OOB(O)O, barrier 178 kJ/mol, ΔE -103 kJ/mol
formic acid: COCOCB(O)OC(O)O, barrier 163 kJ/mol, ΔE 20 kJ/mol
cyclopentadiene: COC[C@@H]1CC=C[C@@H]1OCB(O)O, barrier 372 kJ/mol, ΔE -43 kJ/mol
formonitrile oxide: COCOCB(O)O/C=N\O, barrier 141 kJ/mol, ΔE -99 kJ/mol